Calculated reactions, lowest barriers found (electronic energies, gas phase; relative to the pair in contact; products in contact; ±0.03 eV)

**N=C=NCO.O=[N+]=O**
1. C=NC#[NH+].O=[N+]([O-])O; activation energy 0.79 eV, ΔE = 0.06 eV  (substitution at oxygen)
2. N#[O+].[NH+]#CN([O-])CO; activation energy 0.87 eV, ΔE = -0.01 eV  (substitution at oxygen)
3. N=C=NC=[OH+].O=[NH+][O-]; activation energy 1.16 eV, ΔE = -1.71 eV  (hydrogen transfer between molecules)
4. N=C=NCO[N+](=O)O; activation energy 2.04 eV, ΔE = 0.52 eV  (addition)